Computed reactions and their energies (gas phase, no zero-point energy; products apart; closed-shell steps only; machine-learned potential, ±0.6 kcal/mol)

product, reaction energy (kcal/mol)

**CO[C@]1(N(C)C)C[C@H]1C**
CO[C@]1([NH+](C)C)[CH-][C@H]1C	65.9  ([1,3] hydrogen shift)

* * *

**C[C@H](N)[C@](C)(O)CCS**
[CH2-][C@H]([NH3+])[C@](C)(O)CCS	67.1  ([1,3] hydrogen shift)
C=C[C@@](C)(O)[C@H](C)N.S	22.1  (loss of hydrogen sulfide)
C/C(O)=C/CS.CCN	20.7
C.CC(O)(C=N)CCS	13.8  (loss of methane)
CC(=O)C(C)N.CCS	10.0
CC(=O)CCS.CCN	11.2